Computed activation energies (gas phase, electronic energies; relative to separate molecules; closed-shell steps only)

reactant: BCSC(C)F
product: FC1CBCS1.[H][H]
barrier: 26.3 ± 0.4 kcal/mol

reactant: C=C=C(C)C(Cl)C=O
product: C#C/C(C)=C\C=O.Cl
barrier: 49.9 ± 0.6 kcal/mol

reactant: C=C=C(C)C(Cl)C=O
product: C=C1C(=C)[C@H](Cl)[C@@H]1O
barrier: 60.5 ± 0.6 kcal/mol

reactant: C=C=C(C)C(Cl)C=O
product: C=C1OCC(Cl)=C1C
barrier: 64.1 ± 0.6 kcal/mol

reactant: C=C=C(C)C(Cl)C=O
product: C=C1[C@@H](C)[C@]1(Cl)C=O
barrier: 69.3 ± 0.6 kcal/mol

reactant: C[BH2-]C(C#[O+])CNC(C)=O
product: CBC(=O)CCNC(C)=O
barrier: 25.7 ± 0.7 kcal/mol

reactant: C[BH2-]C(C#[O+])CNC(C)=O
product: BC.CC1(O)NC=CC1=O
barrier: 69.3 ± 0.7 kcal/mol

reactant: C[BH2-]C(C#[O+])CNC(C)=O
product: C.C[BH2-]C(C#[O+])CN=C=O
barrier: 90.3 ± 0.7 kcal/mol

reactant: CCSC(=C=C=NOC)N=O
product: C=O.CCS/C(=C/C#N)N=O
barrier: 28.8 ± 0.8 kcal/mol

reactant: CCSC(=C=C=NOC)N=O
product: CC=S.CO/N=C\C#CN=O
barrier: 40.5 ± 0.8 kcal/mol

reactant: CCSC(=C=C=NOC)N=O
product: C=C.CON=C=CC(=S)N=O
barrier: 48.9 ± 2.1 kcal/mol

reactant: CCSC(=C=C=NOC)N=O
product: CON=C=C1CCS/C1=N/O
barrier: 67.5 ± 0.8 kcal/mol

reactant: CCSC(=C=C=NOC)N=O
product: CCC(=C=NOC)C(=S)N=O
barrier: 69.4 ± 2.2 kcal/mol

reactant: CN1CCC1(F)CCS
product: C/N=C(\F)CCS.C=C
barrier: 69.1 ± 2.1 kcal/mol

reactant: CN1CCC1(F)CCS
product: C=S.CN1CCC1(C)F
barrier: 84.3 ± 0.6 kcal/mol

reactant: CCC[Si@@]1(F)CC[C@H](C)C1=O
product: C=CCC[SiH](F)CCC.[C-]#[O+]
barrier: 64.6 ± 0.8 kcal/mol

reactant: CCC[Si@@]1(F)CC[C@H](C)C1=O
product: C/C=C/C[Si](F)(C=O)CCC
barrier: 65.8 ± 0.8 kcal/mol

reactant: CCC[Si@@]1(F)CC[C@H](C)C1=O
product: C/C=C/C[SiH](F)CCC.[C-]#[O+]
barrier: 67.3 ± 0.8 kcal/mol

reactant: CCC[Si@@]1(F)CC[C@H](C)C1=O
product: CCC[Si]1(F)CCC(C)=C1O
barrier: 72.7 ± 0.8 kcal/mol

reactant: CCC[Si@@]1(F)CC[C@H](C)C1=O
product: CCC[Si]1=CCC(C)C1=O.F
barrier: 87.3 ± 0.8 kcal/mol

reactant: CCC[Si@@]1(F)CC[C@H](C)C1=O
product: CC/C=[Si](\F)C(=O)C(C)CC
barrier: 94.1 ± 0.8 kcal/mol

reactant: CCC[Si@@]1(F)CC[C@H](C)C1=O
product: C.C=C[Si@@]1(F)CC[C@H](C)C1=O
barrier: 94.1 ± 2.1 kcal/mol

reactant: ClC1=CCCO1.O=C1CN1
product: ClC1(OC2=NC2)CCCO1
barrier: 28.7 ± 0.7 kcal/mol

reactant: ClC1=CCCO1.O=C1CN1
product: O=C1CN1C1(Cl)CCCO1
barrier: 30.4 ± 0.7 kcal/mol

reactant: ClC1=CCCO1.O=C1CN1
product: Cl[C@@H]1OCC[C@H]1OC1=NC1
barrier: 46.1 ± 0.7 kcal/mol

reactant: ClC1=CCCO1.O=C1CN1
product: O=C1CN1[C@@H]1CCO[C@H]1Cl
barrier: 59.9 ± 0.7 kcal/mol

reactant: CC[C@@H](Cl)[C@H](C)Cl
product: C=CC(Cl)CC.Cl
barrier: 57.6 ± 0.5 kcal/mol

reactant: CC[C@@H](Cl)[C@H](C)Cl
product: C/C=C(\Cl)CC.Cl
barrier: 59.1 ± 0.5 kcal/mol

reactant: CC[C@@H](Cl)[C@H](C)Cl
product: C/C=C/C(C)Cl.Cl
barrier: 60.0 ± 0.5 kcal/mol

reactant: CC[C@@H](Cl)[C@H](C)Cl
product: CC/C=C(/C)Cl.Cl
barrier: 61.2 ± 0.5 kcal/mol

reactant: CC[C@@H](Cl)[C@H](C)Cl
product: CCCC(C)(Cl)Cl
barrier: 73.3 ± 0.5 kcal/mol

reactant: CC[C@@H](Cl)[C@H](C)Cl
product: CCC(C)C(Cl)Cl
barrier: 79.7 ± 0.5 kcal/mol

reactant: CC[C@@H](Cl)[C@H](C)Cl
product: C=C.CC(Cl)CCl
barrier: 114.3 ± 0.6 kcal/mol

reactant: C=C(N=C=O)C(C)=O
product: C=C1OC(=O)N=C1C
barrier: 71.3 ± 0.6 kcal/mol

reactant: C=C(N=C=O)C(C)=O
product: C=C(O)C(=C)N=C=O
barrier: 71.8 ± 0.6 kcal/mol

reactant: C=C(N=C=O)C(C)=O
product: C#CC(C)=O.N#CO
barrier: 87.2 ± 0.6 kcal/mol

reactant: C=C(N=C=O)C(C)=O
product: C=C=O.C=CN=C=O
barrier: 88.4 ± 0.6 kcal/mol

reactant: C=C(N=C=O)C(C)=O
product: C.O=C=NC1=CC1=O
barrier: 105.6 ± 0.6 kcal/mol

reactant: C=C(N=C=O)C(C)=O
product: CC1(O)C=C1N=C=O
barrier: 117.5 ± 0.6 kcal/mol

reactant: C=C(F)C[C@@H](C)[C@H](C)N
product: C=C(C)F.C=CC(C)N
barrier: 60.5 ± 0.6 kcal/mol

reactant: C=C(F)C[C@@H](C)[C@H](C)N
product: C=CC(C)CC(=C)F.N
barrier: 72.5 ± 0.6 kcal/mol

reactant: C=C(F)C[C@@H](C)[C@H](C)N
product: C=C=C[C@@H](C)[C@H](C)N.F
barrier: 72.9 ± 0.6 kcal/mol

reactant: C=C(F)C[C@@H](C)[C@H](C)N
product: C.C=C(F)CC(C)C=N
barrier: 88.3 ± 2.1 kcal/mol

reactant: C=C(F)C[C@@H](C)[C@H](C)N
product: C=C(F)CCC.CC=N
barrier: 102.9 ± 0.6 kcal/mol

reactant: C=C(F)C[C@@H](C)[C@H](C)N
product: C[C@H](N)[C@@H]1CC[C@@H](F)C1
barrier: 120.0 ± 2.1 kcal/mol

reactant: C/C=C/S[C@@]1(CO)NC[C@H]1C
product: CC1CN=C1CO.CCC=S
barrier: 34.1 ± 0.8 kcal/mol

reactant: C/C=C/S[C@@]1(CO)NC[C@H]1C
product: CC[C@H]1OC[C@@]2(NC[C@H]2C)S1
barrier: 58.6 ± 0.8 kcal/mol

reactant: C=CC(F)ON.CN(C)/N=C/N
product: C[C@@H]([C@H](F)ON)N(C=N)N(C)C
barrier: 47.1 ± 0.9 kcal/mol